Easiest calculated reactions found for SC1CO1, by partner (gas phase, no zero-point energy; reactants and products apart; closed-shell steps only)

| partner | products | barrier (kcal/mol) | reaction energy (kcal/mol) |
|---|---|---|---|
| hydrogen chloride | OCC(S)Cl | 17.2 ± 0.4 | -31.2 ± 0.3 |
| silane | [SiH3]OCCS | 42.5 ± 0.4 | -65.8 ± 0.3 |
| pyridine | C1=CN[C@H](S[C@@H]2CO2)C=C1 | 19.2 ± 0.8 | +3.8 ± 0.7 |
| methyl azide | C/N=[N+](\S)[N-]CC=O | 40.8 ± 0.6 | -1.7 ± 0.6 |
| trimethylphosphine | C.CP(C)SC1CO1 | 74.4 ± 2.1 | -14.8 ± 0.6 |
| pyrrole | C1=C[C@H](S[C@H]2CO2)NC1 | 39.1 ± 0.6 | +4.0 ± 0.6 |